Calculated relative energies of isomers, kcal/mol (gas phase, electronic energies; best shapes found; from a machine-learned potential, ±0.7 kcal/mol)

C/N=C/Oc1ccccc1 < N=CCOc1ccccc1 < N/C=C/Oc1ccccc1 < C=NCOc1ccccc1 < N=CCC1C=CC=CC1=O < c1ccc(OC2CN2)cc1 < C1=C[C@H]2C(=CC1)O[C@H]1N[C@@H]21 < C1=CC[C@H]2C(=C1)O[C@@H]1CN12 < [CH2-]/[NH+]=C/Oc1ccccc1 < C1=CC2(C=CC1)OC21CN1
0.0, 2.9, 5.6, 6.6, 10.9, 16.2, 32.4, 37.5, 43.9, 57.0